Easiest reactions found, calculated (electronic energies, gas phase; reactants and products apart; closed-shell steps only)

CCC(F)(CC)OC
  C/C=C(/CC)OC.F   barrier 53.2 ± 0.6 kcal/mol, energy change 21.9 ± 0.6 kcal/mol
  C/C=C(\F)CC.CO   barrier 77.2 ± 0.6 kcal/mol, energy change 24.5 ± 0.6 kcal/mol
  C.C=C.CCC(=O)F   barrier 88.8 ± 0.6 kcal/mol, energy change 17.1 ± 0.6 kcal/mol
  C.CCC(C)C(=O)F   barrier 90.6 ± 0.6 kcal/mol, energy change -9.0 ± 0.6 kcal/mol
CCO[C@@H]1[C@@H](C)[C@@]1(O)F
  CCO[C@H]1C(=O)[C@@H]1C.F   barrier 53.4 ± 0.6 kcal/mol, energy change 21.1 ± 0.6 kcal/mol
  C=CC(O)(F)COCC   barrier 56.8 ± 0.6 kcal/mol, energy change -12.0 ± 0.6 kcal/mol
  CC1=CC1(O)F.CCO   barrier 78.7 ± 0.6 kcal/mol, energy change 29.7 ± 0.6 kcal/mol
  CCOC1C(C)=C1F.O   barrier 82.1 ± 0.6 kcal/mol, energy change 39.2 ± 0.6 kcal/mol
BC/C=C(\Cl)[C@@H](C)[C@H](N)F
  BC/C=C(\Cl)C(C)C=N.F   barrier 44.7 ± 0.7 kcal/mol, energy change 14.6 ± 0.7 kcal/mol
  BC/C=C(Cl)/C(C)=C/N.F   barrier 45.9 ± 0.7 kcal/mol, energy change 11.2 ± 0.7 kcal/mol
C/C(CS)=N\C(C)C#N
  C/C(=C/S)NC(C)C#N   barrier 63.3 ± 0.6 kcal/mol, energy change 0.8 ± 0.6 kcal/mol
  C.C=C(CS)/N=C\C#N   barrier 81.1 ± 0.6 kcal/mol, energy change 26.5 ± 0.6 kcal/mol
C=C/C(C)=C(\CC)NC
  CNC1CCCC=C1C   barrier 85.1 ± 2.1 kcal/mol, energy change -14.6 ± 0.6 kcal/mol
CCCC(F)=C=NN(C)C
  C=NC.CCCC(F)C#N   barrier 28.6 ± 0.7 kcal/mol, energy change -28.5 ± 0.7 kcal/mol
CCO/C(N)=C(\C)OC
  C=C.COC(C)C(N)=O   barrier 38.8 ± 0.6 kcal/mol, energy change -9.0 ± 0.6 kcal/mol
O=C(Cl)C1CNCS1
  C=NCC(S)C(=O)Cl   barrier 42.5 ± 0.6 kcal/mol, energy change 17.7 ± 0.6 kcal/mol
  Cl.O=C=C1CNCS1   barrier 47.1 ± 0.6 kcal/mol, energy change 33.0 ± 0.6 kcal/mol
  O=C=CSCNCCl   barrier 56.7 ± 0.6 kcal/mol, energy change 27.5 ± 0.6 kcal/mol
  O/C(Cl)=C\CNC=S   barrier 58.1 ± 0.6 kcal/mol, energy change 17.5 ± 0.6 kcal/mol
  O/C(Cl)=C1\CNCS1   barrier 77.7 ± 0.6 kcal/mol, energy change 17.8 ± 0.6 kcal/mol
  O[C@@]1(Cl)[C@H]2CN1CS2   barrier 77.8 ± 0.6 kcal/mol, energy change 33.1 ± 0.6 kcal/mol
  O=C1CNCSC1Cl   barrier 78.8 ± 0.6 kcal/mol, energy change 9.6 ± 0.6 kcal/mol
C=C(CC)/C(S)=C\OC
  CCC1=C(S)C(OC)C1   barrier 48.1 ± 0.6 kcal/mol, energy change 4.2 ± 0.6 kcal/mol
  C=C(CC)C(=S)COC   barrier 53.9 ± 0.6 kcal/mol, energy change 0.7 ± 0.6 kcal/mol
  CCC(CC)=C(S)C=O   barrier 55.7 ± 0.7 kcal/mol, energy change -22.4 ± 0.6 kcal/mol
  CCC1(C)COC=C1S   barrier 88.3 ± 0.6 kcal/mol, energy change -20.4 ± 0.6 kcal/mol
CCC=C=CO.S=C=NC1CO1
  CCC(/C=C\O)C(=S)/N=C1/CO1   barrier 42.9 ± 0.9 kcal/mol, energy change -21.9 ± 0.8 kcal/mol
CC1COC=C1F
  C[C@@H]1C[C@]1(F)C=O   barrier 53.7 ± 2.1 kcal/mol, energy change 1.0 ± 0.5 kcal/mol
  C[C@@H]1C[C@@]1(F)C=O   barrier 55.9 ± 2.1 kcal/mol, energy change 0.5 ± 0.5 kcal/mol
  CC(C)=C(F)C=O   barrier 65.5 ± 0.5 kcal/mol, energy change -8.7 ± 0.5 kcal/mol
  C[C@@H]1C=[O+][CH-][C@H]1F   barrier 65.9 ± 0.5 kcal/mol, energy change 39.9 ± 0.5 kcal/mol
  CC1=C(F)[CH-][OH+]C1   barrier 81.9 ± 0.5 kcal/mol, energy change 71.4 ± 0.5 kcal/mol
  F[C@@]12COC[C@@H]1C2   barrier 88.1 ± 2.1 kcal/mol, energy change 5.6 ± 0.5 kcal/mol
C=CC(Br)=C=O.N#C[C-]1[S+]2OC12F
  N#C[C@@]12CC=C(Br)C(=O)[C@]1(F)OS2   barrier 23.4 ± 1.0 kcal/mol, energy change -48.9 ± 0.9 kcal/mol